Calculated relative energies of isomers, kJ/mol (gas phase, no zero-point energy; best shapes found; from a machine-learned potential)

| isomer | energy |
|---|---|
| C=NOC/C(C)=N\C(=O)O | 0 |
| CC12CON1COC(=O)N2 | 2 ± 3 |
| C/C(CO/N=C\O)=N/C=O | 37 ± 3 |
| CC1(N=C=O)CON1CO | 67 ± 3 |

---

| isomer | energy |
|---|---|
| CN(C)OCCCC(=O)O | 0 |
| CON(C)CCCC(=O)O | 7 ± 3 |
| C[N+](C)([O-])CCCC(=O)O | 41 ± 3 |

---

| isomer | energy |
|---|---|
| O=CC12CN1CCN2 | 0 |
| C=NOCC(=C)N=C | 168 ± 2 |
| C1CN2CC(=N1)CO2 | 216 ± 2 |
| C=C1C[N+](=O)CC[N-]1 | 237 ± 9 |

---

| isomer | energy |
|---|---|
| C[C@@H]1S[C@H](C)[C@H]1C(=N)F | 0 |
| C=C[C@@H](C(=N)F)[C@H](C)S | 34 ± 3 |
| CC1[SH+]C(C)C1=C([NH-])F | 278 ± 3 |

---

| isomer | energy |
|---|---|
| C/C(N)=C\C(=O)Cl | 0 |
| CC(=N)CC(=O)Cl | 24 ± 2 |
| CC(N)(Cl)C=C=O | 75 ± 2 |
| C=C(N)/C=C(\O)Cl | 90 ± 2 |
| CC(N)=C=C(O)Cl | 173 ± 2 |

---

| isomer | energy |
|---|---|
| CCNC(O)(Br)OC(C)=O | 0 |
| CC[C@@]1(Br)NO[C@](C)(O)O1 | 135 ± 3 |
| CCC(Br)(NO)OC(C)=O | 136 ± 3 |

---

| isomer | energy |
|---|---|
| C[C@@H]1BO[C@H](S)C1=O | 0 |
| CC1BOC(S)=C1O | 34 ± 2 |
| CC1[BH2-]OC(=[SH+])C1=O | 120 ± 2 |
| CC1[BH2-][OH+]C(=S)C1=O | 178 ± 2 |

---

| isomer | energy |
|---|---|
| CC1(F)CCNN(CF)S1 | 0 |
| C=NN(CF)SC(C)(C)F | 27 ± 3 |
| C=CC(C)(F)SN(N)CF | 54 ± 3 |
| CC(F)([S-])CC/[NH+]=N/CF | 91 ± 3 |

---

| isomer | energy |
|---|---|
| O[SiH]1CCC(=C=S)C1=S | 0 |
| O[SiH]1CCC2=C1SC2=S | 8 ± 3 |
| O[Si@@H]1CC=C2[C]SS[C@H]21 | 50 ± 3 |
| CC/C(C#[S+])=C1/S[SiH]1[O-] | 124 ± 3 |
| O[Si]1=C([S-])C(C#[S+])CC1 | 238 ± 9 |

---

| isomer | energy |
|---|---|
| CC#CC1(O)CCCOC1=O | 0 |
| C/C=C1/OC12CCCOC2=O | 37 ± 2 |
| CC#CC(O)(C=O)CCC=O | 72 ± 2 |